Isomers, calculated energies in kcal/mol (gas phase, electronic energies; best shapes found; ±0.3 kcal/mol)

CCC1CC=CC1 < C/C=C\C=C\CC < C=C(/C=C\C)CC < C=C[C@H]1C[C@@H]1CC
0.0, 11.8, 14.5, 22.9